Calculated barriers (gas phase, no zero-point energy; from a machine-learned potential, ±0.8 kcal/mol)

From C=C=C(OCC)C(=S)OCO
- C=C=C(OCC)C(=O)S.C=O: barrier 23.5 kcal/mol
- C=C.C=CC(=O)C(=S)OCO: barrier 49.9 kcal/mol
- C=C=C(OCC)C(O)=S.C=O: barrier 54.5 kcal/mol
- CC#CC(=S)OCO.CC=O: barrier 60.6 kcal/mol
- C=C=C(C=S)OCC.O=CO: barrier 61.5 kcal/mol